Lowest calculated barriers found (gas phase, no zero-point energy; from a machine-learned potential)

reaction, barrier, reaction energy (kJ/mol)
CC1COC=C1N >> C[C@H]1C[C@@]1(N)C=O  215 ± 9  13 ± 2
CC1COC=C1N >> C[C@H]1CO[C][C@H]1N  250 ± 2  171 ± 2
CC1COC=C1N >> CC(C)=C(N)C=O  281 ± 2  -41 ± 2
CC1COC=C1N >> C[C@H]1CO[C@@H]2N[C@H]12  305 ± 2  48 ± 2
CC1COC=C1N >> CC/C=C(/N)C=O  315 ± 2  -26 ± 2
CC1COC=C1N >> CC1=C(N)[CH-][OH+]C1  337 ± 2  299 ± 2
CC1COC=C1N >> CCCOC=C=N  447 ± 2  117 ± 2